Hydrogen shift, calculated (electronic energies, gas phase; closed-shell steps only)

barrier, reaction energy in kcal/mol
O=C=C1COBS1>>O=C=C1C=[O+][BH2-]S1  64 ± 1  30 ± 1
N=C1CC2CC(O)=C1O2>>N=C1CC2C=C(O)[C-]1[OH+]2  54 ± 1  28 ± 1
C=C1NCC(C)N1C>>C=C1[N-]CC(C)[NH+]1C  72 ± 1  39 ± 1
OC1CNCC1=C=S>>OC1=C([C-]=S)C[NH2+]C1  76 ± 1  59 ± 2
CCC1CC(O)=CN1C>>CCC1=[N+](C)[CH-]C(O)C1  60 ± 1  28 ± 1
CC[C@H]1[C@H](C)S[C@@H](C)N1C>>CCC1[C-](C)SC(C)[NH+]1C  74 ± 1  68 ± 1
OC1C=NNCC1>>OC1=C[N-][NH2+]CC1  50 ± 1  39 ± 1
CB1NCC1(Cl)Cl>>C[BH-]1[NH+]=CC1(Cl)Cl  68 ± 1  29 ± 1
Cl[C@]1(Br)OC[C@@H]1Br>>ClC1(Br)[OH+]C[C-]1Br  89 ± 1  76 ± 1
CCC1=CCCN1>>CCC1=[NH+][CH-]CC1  62 ± 1  33 ± 1
CC(C)=C1NCCC1=O>>CC(C)=C1[NH2+]CC=C1[O-]  65 ± 1  44 ± 1
O=CC1C=COC(=S)C1>>O=CC1=CC=[O+]C([S-])C1  63 ± 1  36 ± 2